Calculated barriers (gas phase, no zero-point energy; closed-shell steps only; ±1.2 kcal/mol)

From CC(=O)NC(=O)CCC(=O)c1ccc(Cl)cc1

| product | barrier (kcal/mol) |
|---|---|
| C.O=C=NC(=O)CCC(=O)c1ccc(Cl)cc1 | 85 |